Isomers, calculated energies in kcal/mol (electronic energies, gas phase; best shapes found; from a machine-learned potential, ±0.6 kcal/mol)

C=C/C=C(/F)C(C)=O < CC1OC=CC=C1F < C=C1OCCC=C1F < CC1=C(F)C=CCO1 < C[C@]12O[C@H]1CC=C2F
0, 1, 2, 3, 11